Calculated reaction energies (gas phase, no zero-point energy; reactants and products apart)

reactant: CC1(C)CC2=C1[CH:1](N=S)[CH2:2]2
product: CC1(C)CC(=[CH2:2])/C1=[CH:1]/N=S
bonds: broken C1–C2
reaction energy: -46.9 ± 2.1 kcal/mol

reactant: CC1(C)CC2=C1[CH:1](N=S)[CH2:2]2
product: CC1(C)CC(=[CH2:2])/C1=[CH:1]\N=S
bonds: broken C1–C2
reaction energy: -46.3 ± 2.1 kcal/mol

reactant: C[C:1]1(C)C2=C(CC2N=S)[CH2:2]1
product: C[C:1](C)=C1C(=[CH2:2])CC1N=S
bonds: broken C1–C2
reaction energy: -40.0 ± 2.1 kcal/mol

reactant: CC1(C)CC2=[C:1]1C([N:2]=[S:3])[CH2:4]2
product: CC1(C)CC2=[CH:4][C@@H]3[C@@:1]21[S:3][NH:2]3
bonds: broken C4–H5; formed C1–S3, N2–H5
reaction energy: -14.7 ± 2.1 kcal/mol


reactant: C[C@@H]1[C@@H](C)OC=[C:1]([SH:2])[O:3]1
product: C[C@H]([C@@H](C)OC=[C:1]=[S:2])[OH:3]
bonds: broken C1–O3, S2–H4; formed O3–H4
reaction energy: 22.9 ± 0.6 kcal/mol

reactant: C[C@H:1]1[O:2]C=C(S)[O:3][C@@H:4]1C
product: C/[CH:1]=[CH:4]/C.SC(C=[O:2])=[O:3]
bonds: broken C1–O2, O3–C4
reaction energy: 10.1 ± 0.7 kcal/mol

reactant: C[C@H]1OC([SH:2])=[CH:1]O[C@@H]1C
product: C[C@H]1OC(=[S:2])[CH2:1]O[C@@H]1C
bonds: broken S2–H3; formed C1–H3
reaction energy: -5.7 ± 0.6 kcal/mol

reactant: C[C@H]1O[C:4](S)=C[O:3][C@@H:2]1[CH3:1]
product: C[C@@H](O[C@@H:4](S)C=[O:3])[CH:2]=[CH2:1]
bonds: broken C1–H5, C2–O3; formed C4–H5
reaction energy: 14.0 ± 0.6 kcal/mol

reactant: C[C@H]1OC=C(S)[O:1][C@@H:2]1[CH3:3]
product: CC(O/C=C(/S)[OH:1])[CH:2]=[CH2:3]
bonds: broken O1–C2, C3–H4; formed O1–H4
reaction energy: 18.1 ± 0.6 kcal/mol

reactant: C[C@H]1OC(S)=C[O:3][C@@H:2]1[CH3:1]
product: CC(O/C(S)=C\[OH:3])[CH:2]=[CH2:1]
bonds: broken C1–H4, C2–O3; formed O3–H4
reaction energy: 15.4 ± 0.6 kcal/mol


reactant: CCSC[N:1]=[O:2].C[C@@H]1N[Si@H:3]1C
product: CCSC[NH:1][O:2][Si@@:3]1(C)N[C@H]1C
bonds: broken Si3–H4; formed N1–H4, O2–Si3
reaction energy: -54.4 ± 0.8 kcal/mol